[4+2] cycloaddition: 11 computed examples (electronic energies, gas phase; relative to separate molecules; ±0.8 kcal/mol)

(reaction energy; kcal/mol)
ClC1C=CC=C1.ON[C]C1=CC1>>ON[C][C@]12C[C@H]1[C@@H]1C=C[C@H]2[C@H]1Cl  -50.1
CCC(=N)N=N.NB1CC=C1Cl>>CCC1=NN[C@H]2CB(N)[C@@]2(Cl)N1  -45.5
CNOC=C=O.N=N/C(Br)=C/O>>CNO[C@H]1NN=C(Br)[C@@H](O)C1=O  -55.3
C=C=C(S)C=C.N/C=C\C=C\P>>C=C1C(S)=CC[C@H](/C=C\N)[C@H]1P  -54.1
C=NOC1CC1.N=NC1=CC1>>C1CC1ON1CNN=C2CC21  -34.8
C=C1CPC1=S.N=C(S)/C=C\N>>N=C(S)[C@H]1SC2=C(CP2)C[C@H]1N  -29.6
C=C=C(S)C=C.N/C=C\C=C\P>>C=C1C(S)=CC[C@H](N)[C@@H]1/C=C/P  -53.4
Clc1conc1Br.O=C=C1CP1>>O=C1N2O[C@H](C(Cl)=C2Br)[C@@]12CP2  -9.9
C#CCC#N.N#CC(=S)SN>>N#CCC1=CSC(SN)=C=N1  -6.2
C#CCC#N.N#CC(=S)SN>>N#CCC1=CN=C=C(SN)S1  -3.9
C=COC(=C)C.Cc1cooc1=N>>C=CO[C@]1(C)C[C@@H]2OOC(=C2C)N1  31.1